Isomers by computed energy, eV (gas phase, electronic energies; best shapes found; machine-learned potential, ±0.02 eV)

| isomer | energy |
|---|---|
| [O+]#CCCF | 0.00 |
| CC(F)C#[O+] | 0.42 |
| C=C=[O+]CF | 1.68 |
| [OH+]=C=CCF | 1.70 |

| isomer | energy |
|---|---|
| CC/C=C(\C)CBr | 0.00 |
| CC/C=C(/C)CBr | 0.01 |
| C=C(C)C(C)CBr | 0.03 |
| C/C=C/C(C)CBr | 0.04 |
| CC(C)(Br)C1CC1 | 0.22 |
| CC(CBr)C1CC1 | 0.34 |

| isomer | energy |
|---|---|
| COC(/C=C\NN)=C/Cl | 0.00 |
| COC(=C\Cl)/C=C/NN | 0.11 |
| COC1=C[C@@H](NN)[C@@H]1Cl | 0.30 |
| COC1=CC([NH2+]N)[C-]1Cl | 2.65 |

| isomer | energy |
|---|---|
| CC1=CSSC1(C)C | 0.00 |
| CC1(C)SC1(C)C=S | 0.70 |
| CC(=S)C(C)(C)C=S | 0.87 |

| isomer | energy |
|---|---|
| OCC1=CCCNC1 | 0.00 |
| C=CC1CNCOC1 | 0.25 |
| C=CC(CO)CN=C | 0.71 |
| C=N[C@@H]1[C@@H](C)[C@H]1CO | 0.96 |
| C=NC[C@@H]1CO[C@H]1C | 1.04 |

| isomer | energy |
|---|---|
| CC(F)CCNC=N | 0.00 |
| C[C@@H](F)[C@H](C=N)CN | 0.36 |
| C[C@@H](F)[C@H]1CN[C@H]1N | 0.80 |